Computed reactions, easiest found (gas phase, electronic energies; reactants and products apart; closed-shell steps only; from a machine-learned potential)

{
 "reactant": "C/N=C/CF.N=C=C1CC1=O",
 "reactions_kj_mol": [
  {
   "product": "CNC(CF)C(=N)C1=CC1=O",
   "reaction_energy": -115,
   "barrier": 127,
   "error": 3,
   "type": "addition"
  },
  {
   "product": "C=N[C@@H](CF)C(=N)[C@@H]1CC1=O",
   "reaction_energy": -150,
   "barrier": 137,
   "error": 3,
   "type": "addition"
  },
  {
   "product": "C/N=C(/CF)OC1=C(C=N)C1",
   "reaction_energy": -45,
   "barrier": 211,
   "error": 3,
   "type": "addition"
  }
 ]
}
{
 "reactant": "N#CCC(CO)C1CC1",
 "reactions_kj_mol": [
  {
   "product": "N=C1CC(C2CC2)CO1",
   "reaction_energy": -16,
   "barrier": 267,
   "error": 3
  },
  {
   "product": "C=C(CC#N)C1CC1.O",
   "reaction_energy": 47,
   "barrier": 305,
   "error": 3,
   "type": "loss of water"
  },
  {
   "product": "C=C=N.O/C=C/C1CC1",
   "reaction_energy": 201,
   "barrier": 318,
   "error": 3
  },
  {
   "product": "O[C@@H]1N[C]C[C@H]1C1CC1",
   "reaction_energy": 149,
   "barrier": 389,
   "error": 3
  },
  {
   "product": "N=C=CC(CO)C1CC1",
   "reaction_energy": 118,
   "barrier": 392,
   "error": 3
  },
  {
   "product": "C=O.N#CCCC1CC1",
   "reaction_energy": 83,
   "barrier": 398,
   "error": 3,
   "type": "loss of formaldehyde"
  }
 ]
}
{
 "reactant": "CC1CCNC(=N)N1S",
 "reactions_kj_mol": [
  {
   "product": "CC1CCN=C(N)N1S",
   "reaction_energy": -8,
   "barrier": 178,
   "error": 3,
   "type": "[1,3] hydrogen shift"
  },
  {
   "product": "CC(CCN)N(S)C#N",
   "reaction_energy": 69,
   "barrier": 308,
   "error": 3
  },
  {
   "product": "C=CC(C)N(S)C(=N)N",
   "reaction_energy": 60,
   "barrier": 355,
   "error": 3
  }
 ]
}
{
 "reactant": "C[C@@H]1NCO[C@@H]1C(=N)N=O",
 "reactions_kj_mol": [
  {
   "product": "C=N[C@@H](C)[C@H](O)C(=N)N=O",
   "reaction_energy": 28,
   "barrier": 228,
   "error": 9
  }
 ]
}
{
 "reactant": "C1C[Si@H]2CC[C@@H]12",
 "reactions_kj_mol": [
  {
   "product": "C=CC1CC[SiH2]1",
   "reaction_energy": 9,
   "barrier": 304,
   "error": 9
  }
 ]
}
{
 "reactant": "CC[C@@H](C)[C@@](C)(N)C(C)=N",
 "reactions_kj_mol": [
  {
   "product": "CC[C@@H](C)[C@@]1(C)N[C@]1(C)N",
   "reaction_energy": 55,
   "barrier": 248,
   "error": 3
  },
  {
   "product": "CC(=N)C(C)=N.CCCC",
   "reaction_energy": 55,
   "barrier": 419,
   "error": 3
  },
  {
   "product": "C.CC[C@@H](C)[C@@](C)(N)C#N",
   "reaction_energy": 18,
   "barrier": 424,
   "error": 3,
   "type": "loss of methane"
  },
  {
   "product": "C.CCC(C)C(=N)C(C)=N",
   "reaction_energy": 58,
   "barrier": 432,
   "error": 3,
   "type": "loss of methane"
  },
  {
   "product": "CC#N.CC[C@@H](C)[C@@H](C)N",
   "reaction_energy": 26,
   "barrier": 432,
   "error": 3
  }
 ]
}
{
 "reactant": "C=C(C)OC(=N)N(C)C",
 "reactions_kj_mol": [
  {
   "product": "CC(C)=O.CN(C)C#N",
   "reaction_energy": 15,
   "barrier": 162,
   "error": 3,
   "type": "loss of acetone"
  },
  {
   "product": "C=C=C.CN(C)C(N)=O",
   "reaction_energy": 55,
   "barrier": 205,
   "error": 3
  },
  {
   "product": "C=C(C)OC#N.CNC",
   "reaction_energy": 125,
   "barrier": 258,
   "error": 3,
   "type": "loss of dimethylamine"
  },
  {
   "product": "C#CC.CN(C)C(=N)O",
   "reaction_energy": 111,
   "barrier": 324,
   "error": 3
  }
 ]
}
{
 "reactant": "C=C(O)[C@@]1(OC)NN[C@H]1O",
 "reactions_kj_mol": [
  {
   "product": "C=C(O)C(C=O)(NN)OC",
   "reaction_energy": -11,
   "barrier": 187,
   "error": 3
  }
 ]
}